Calculated reactions, lowest barriers found (electronic energies, gas phase; reactants and products apart)

C=CC1CC1.CO
1. COC(C)C1CC1; activation energy 50.0 ± 0.3 kcal/mol, reaction energy -18.5 ± 0.3 kcal/mol
2. COCCC1CC1; activation energy 57.0 ± 0.3 kcal/mol, reaction energy -15.6 ± 0.3 kcal/mol
3. OCCCC1CC1; activation energy 64.3 ± 0.3 kcal/mol, reaction energy -24.9 ± 0.3 kcal/mol
4. CC(CO)C1CC1; activation energy 84.1 ± 0.3 kcal/mol, reaction energy -26.2 ± 0.3 kcal/mol

C=CS.c1cc[nH]c1
1. S[C@H]1C[C@@H]2C=C[C@H]1N2; activation energy 26.1 ± 0.6 kcal/mol, reaction energy -5.3 ± 0.6 kcal/mol
2. S=CCC1C=CNC1; activation energy 30.5 ± 0.6 kcal/mol, reaction energy 0.1 ± 0.6 kcal/mol
3. S=CCC1CC=CN1; activation energy 31.2 ± 0.6 kcal/mol, reaction energy -1.7 ± 0.6 kcal/mol
4. C=CSC1C=CCN1; activation energy 34.7 ± 0.6 kcal/mol, reaction energy 4.0 ± 0.6 kcal/mol
5. SCCC1C=CN=C1; activation energy 49.3 ± 0.6 kcal/mol, reaction energy -6.4 ± 0.6 kcal/mol

C1=CCC=C1.C=CCC
1. CC[C@H]1C[C@@H]2C=C[C@H]1C2; activation energy 22.4 ± 0.4 kcal/mol, reaction energy -27.5 ± 0.4 kcal/mol
2. CCC(C)C1C=CC=C1; activation energy 31.4 ± 0.4 kcal/mol, reaction energy -24.1 ± 0.4 kcal/mol
3. C/C=C\CC1C=CCC1; activation energy 35.5 ± 0.4 kcal/mol, reaction energy -20.0 ± 0.4 kcal/mol

COCC#CC#C/C=C\O
1. COCC#CC=C=CC=O; activation energy 41.1 ± 0.5 kcal/mol, reaction energy 1.6 ± 0.4 kcal/mol

C/C(N)=C(\C)C=C=O
1. CC1=CC(=O)C1(C)N; activation energy 37.6 ± 0.6 kcal/mol, reaction energy -0.2 ± 0.6 kcal/mol
2. CC(=N)C1(C)CC1=O; activation energy 45.4 ± 0.6 kcal/mol, reaction energy 16.8 ± 0.6 kcal/mol
3. CC(=N)C1(C)C=C1O; activation energy 54.0 ± 0.6 kcal/mol, reaction energy 38.2 ± 0.6 kcal/mol
4. C=C(N)C1(C)C=C1O; activation energy 66.0 ± 0.6 kcal/mol, reaction energy 42.2 ± 0.6 kcal/mol

FC1(SS)CCC1
1. F.S=S=C1CCC1; activation energy 41.4 ± 0.5 kcal/mol, reaction energy 20.2 ± 0.5 kcal/mol
2. F.SSC1=CCC1; activation energy 62.9 ± 0.5 kcal/mol, reaction energy 19.5 ± 0.5 kcal/mol
3. FC1=CCC1.SS; activation energy 66.0 ± 0.5 kcal/mol, reaction energy 31.6 ± 0.5 kcal/mol
4. FS.S=C1CCC1; activation energy 80.2 ± 0.5 kcal/mol, reaction energy 44.7 ± 0.5 kcal/mol